Calculated relative energies of isomers, kcal/mol (gas phase, electronic energies; best shapes found; machine-learned potential, ±0.6 kcal/mol)

C=C1OCNC(=O)NC1=O  0.0
C=C(OCN)C(=O)N=C=O  17.0
O=C=N/C(O)=C1\CNCO1  23.9
N#COCC(=C=O)OCN  66.5

C[C@]1(N)CC[C@H](CS)[C@@H]1F  0.0
C[C@H]1[C@H](CS)[C@H](F)[C@@]1(C)N  18.2
C=C[C@](C)(N)[C@@H](F)CCS  18.2
C[C@@H]1N[C@]1(C)[C@@H](F)CCS  28.0

CC(=N)C(C)C(C)=O  0.0
CC(=N)C(C)CC=O  5.2
CC(=N)/C(C)=C\CO  15.1
C[C@H]1C(=N)C[C@H]1CO  23.6
CC(=N)[C@H](C)[C@@H]1CO1  28.7
C/C(N)=C(/C)C1CO1  31.0
CC1=[NH+]C[C@H]([O-])[C@H]1C  46.1
C[C-]1[NH2+][C@@H]2O[C@@H]2[C@H]1C  88.5

CC(O)=C=C=C(CO)C(=O)O  0.0
CC(O)(O)C#CC(=C=O)CO  17.7
CC(O)(O)/C=C1\C(=O)\C1=C/O  28.4

C/N=C(/C)NC(F)=S  0.0
C/N=C(C)\N=C(/F)S  8.7
C=C(/N=C(\F)S)NC  15.9
C=N/C(C)=N\C(F)S  16.0

C=NC(=S)NOC  0.0
CO/N=C1/NCS1  0.3
CONC1=NCS1  5.5